Calculated start, saddle point and product (electronic energies, gas phase; machine-learned potential, ±2 kJ/mol)

CC[C@@H]1SCO[C@H]1O → CCC(C=O)SCO

Start (Å)
C 0.620 -2.462 -0.621
C -0.109 -1.157 -0.899
C 0.458 0.011 -0.104
S 0.263 -0.228 1.694
C -0.847 1.217 1.810
O -1.335 1.457 0.509
C -0.272 1.320 -0.397
O 0.657 2.364 -0.272
H 0.192 -3.280 -1.197
H 1.675 -2.378 -0.884
H 0.554 -2.723 0.436
H -0.028 -0.912 -1.962
H -1.171 -1.257 -0.666
H 1.516 0.147 -0.328
H -1.691 0.994 2.455
H -0.290 2.075 2.182
H -0.732 1.316 -1.386
H 0.194 3.188 -0.442

Saddle point (Å), 199 kJ/mol above the start
C 1.098 -2.295 -0.587
C 0.162 -1.183 -1.039
C 0.169 0.017 -0.103
S -0.442 -0.407 1.549
C -0.667 1.344 1.901
O -1.265 1.909 0.734
C -0.723 1.133 -0.639
O -0.164 2.211 -1.128
H 1.103 -3.112 -1.305
H 2.118 -1.926 -0.489
H 0.794 -2.698 0.379
H 0.458 -0.829 -2.029
H -0.859 -1.560 -1.123
H 1.177 0.427 -0.015
H -1.335 1.462 2.750
H 0.290 1.827 2.094
H -1.652 0.769 -1.092
H -0.604 2.602 0.073

Product (Å), +31 kJ/mol from the start
C 1.257 -2.200 -0.307
C 0.309 -1.302 -1.086
C 0.053 0.038 -0.402
S -0.932 -0.203 1.109
C -0.654 1.401 1.930
O -1.416 2.473 1.469
C -0.758 0.959 -1.269
O -0.586 2.156 -1.327
H 1.437 -3.126 -0.851
H 2.216 -1.708 -0.153
H 0.848 -2.452 0.669
H 0.723 -1.097 -2.075
H -0.647 -1.806 -1.247
H 0.987 0.533 -0.131
H -0.936 1.225 2.965
H 0.419 1.602 1.880
H -1.569 0.476 -1.842
H -1.096 2.726 0.598

Changing bonds at start, saddle and product (Å; atoms numbered as listed): O6-C7 1.40, 1.67, 3.20; O8-H18 0.96, 1.34, 2.07; O6-H18 2.50, 1.16, 0.96


CC(C)SCC(=O)C#N → C=C(O)C#N.CC(C)=S

Start (Å)
C -1.171 1.531 0.302
C -0.625 0.386 -0.531
C -0.976 0.546 -2.004
S 1.191 0.278 -0.450
C 1.425 -0.260 1.263
C 0.921 -1.668 1.349
O -0.161 -1.979 1.782
C 1.822 -2.697 0.788
N 2.564 -3.498 0.401
H -0.930 1.421 1.359
H -2.258 1.560 0.218
H -0.770 2.481 -0.049
H -1.023 -0.563 -0.166
H -2.057 0.627 -2.113
H -0.528 1.453 -2.411
H -0.630 -0.303 -2.590
H 2.496 -0.211 1.454
H 0.883 0.370 1.962

Saddle point (Å), 185 kJ/mol above the start
C -1.114 1.688 0.264
C -0.339 0.705 -0.576
C -0.965 0.276 -1.881
S 1.328 0.566 -0.401
C 1.525 -0.313 1.443
C 0.856 -1.509 1.117
O -0.453 -1.452 0.951
C 1.560 -2.650 0.613
N 2.141 -3.594 0.270
H -0.666 1.819 1.248
H -2.145 1.356 0.392
H -1.140 2.666 -0.222
H -0.617 -0.627 0.319
H -1.990 -0.062 -1.721
H -1.008 1.117 -2.579
H -0.397 -0.526 -2.347
H 2.598 -0.354 1.573
H 1.004 0.368 2.102

Product (Å), +70 kJ/mol from the start
C -1.831 0.601 -0.569
C -0.713 1.188 -1.372
C -1.127 1.832 -2.658
S 0.846 1.139 -0.910
C 2.669 -1.456 1.646
C 1.402 -1.540 2.065
O 0.355 -0.793 1.649
C 1.014 -2.507 3.061
N 0.699 -3.287 3.856
H -1.504 0.194 0.380
H -2.309 -0.191 -1.152
H -2.592 1.365 -0.401
H 0.652 -0.183 0.947
H -1.598 1.086 -3.300
H -1.878 2.598 -2.460
H -0.283 2.273 -3.178
H 3.412 -2.113 2.061
H 2.959 -0.732 0.899

Bond lengths, start to saddle to product (Å; atoms in order): C2-H13 1.09, 1.63, 3.02; S4-C5 1.81, 2.05, 4.07; O7-H13 2.56, 1.05, 0.98